Calculated reaction path (gas phase, no zero-point energy; from a machine-learned potential, ±3 kJ/mol)

CC#CC(N)(F)/C(N)=C/C → CC#CC(=N)/C(N)=C/C.F (loss of hydrogen fluoride)

Reactant (Å):
C 1.9 0.5 -3.3
C 1.5 0.2 -1.9
C 1.3 -0.0 -0.8
C 0.9 -0.4 0.6
N 1.3 -1.7 0.9
F 1.6 0.6 1.4
C -0.6 -0.2 0.8
N -1.4 -1.2 0.3
C -1.1 0.9 1.5
C -2.5 1.1 1.8
H 2.1 -0.4 -3.9
H 1.1 1.1 -3.8
H 2.8 1.2 -3.4
H 2.3 -1.8 0.7
H 1.1 -1.9 1.9
H -2.2 -0.8 -0.2
H -0.9 -1.8 -0.3
H -0.4 1.6 1.9
H -3.1 0.1 1.8
H -3.0 1.7 1.0
H -2.7 1.5 2.8

Transition state (Å), 170 kJ/mol above it:
C 1.9 -0.0 -3.5
C 1.5 -0.3 -2.1
C 1.2 -0.4 -0.9
C 0.7 -0.5 0.4
N 1.5 -1.0 1.4
F 2.1 1.2 0.8
C -0.7 -0.3 0.7
N -1.6 -0.8 -0.3
C -1.1 0.4 1.8
C -2.5 0.8 2.1
H 2.1 -1.0 -4.0
H 1.1 0.5 -4.0
H 2.8 0.6 -3.5
H 2.4 -0.5 1.3
H 1.0 -1.0 2.3
H -2.5 -0.2 -0.4
H -1.2 -1.0 -1.2
H -0.2 0.8 2.4
H -3.2 -0.0 1.9
H -2.8 1.6 1.5
H -2.6 1.1 3.1

Product (Å), at -12 kJ/mol:
C 1.8 0.1 -3.5
C 1.4 -0.0 -2.1
C 1.0 -0.1 -0.9
C 0.6 -0.2 0.4
N 1.5 -0.4 1.3
F 4.1 -0.2 0.9
C -0.9 -0.1 0.7
N -1.7 -0.7 -0.3
C -1.3 0.4 1.8
C -2.8 0.5 2.1
H 2.0 -0.9 -3.9
H 1.1 0.6 -4.1
H 2.8 0.6 -3.5
H 3.2 -0.3 1.1
H 1.1 -0.5 2.3
H -2.6 -0.3 -0.4
H -1.2 -0.7 -1.2
H -0.6 0.8 2.5
H -3.3 -0.5 1.9
H -3.3 1.3 1.5
H -3.0 0.7 3.2

Changing bonds at start, saddle and product (Å; atoms numbered as listed): C4-F6 1.40, 2.26, 3.53; N5-H14 1.01, 1.03, 1.70; F6-H14 2.58, 1.79, 0.95


C=C=C(CCC)C(N)F → C=C=C(C=N)CCC.F (loss of hydrogen fluoride)

Reactant (Å):
C 0.1 2.3 -2.1
C 0.2 1.5 -1.0
C 0.3 0.7 -0.0
C -0.9 -0.1 0.4
C -0.8 -1.6 0.1
C -2.1 -2.4 0.6
C 1.6 0.5 0.8
N 2.5 1.6 0.5
F 2.1 -0.7 0.4
H -0.2 3.3 -1.9
H 0.4 1.9 -3.1
H -1.0 -0.0 1.5
H -1.8 0.3 0.0
H -0.7 -1.7 -1.0
H 0.1 -2.1 0.5
H -2.0 -3.4 0.3
H -2.2 -2.3 1.6
H -3.0 -2.0 0.1
H 1.3 0.5 1.8
H 2.6 1.7 -0.5
H 3.3 1.4 1.0

Transition state (Å), 161 kJ/mol above it:
C 0.1 2.4 -2.2
C 0.1 1.6 -1.1
C 0.1 0.9 -0.0
C -1.1 -0.0 0.4
C -0.8 -1.5 0.1
C -1.9 -2.4 0.6
C 1.3 0.7 0.7
N 2.4 1.3 0.4
F 2.6 -1.1 1.0
H -0.1 3.4 -2.1
H 0.4 2.0 -3.1
H -1.3 0.1 1.5
H -2.0 0.3 -0.1
H -0.7 -1.6 -1.0
H 0.2 -1.8 0.5
H -1.7 -3.4 0.4
H -2.0 -2.3 1.7
H -2.9 -2.1 0.2
H 1.3 0.2 1.7
H 2.6 1.7 -0.5
H 3.2 0.7 0.9

Product (Å), at +2 kJ/mol:
C 0.1 2.4 -2.1
C 0.0 1.6 -1.1
C 0.1 0.7 -0.1
C -1.2 -0.0 0.3
C -1.0 -1.5 -0.0
C -2.2 -2.3 0.5
C 1.3 0.5 0.6
N 2.5 0.9 0.3
F 4.5 0.2 1.9
H -0.1 3.5 -1.9
H 0.3 2.1 -3.1
H -1.3 0.1 1.4
H -2.0 0.4 -0.1
H -0.9 -1.7 -1.1
H -0.1 -1.9 0.4
H -2.1 -3.4 0.3
H -2.3 -2.2 1.6
H -3.2 -2.0 0.1
H 1.2 -0.1 1.5
H 2.5 1.5 -0.5
H 3.8 0.5 1.3

Bond lengths, start to saddle to product (Å; atoms in order): C7-F9 1.42, 2.25, 3.40; N8-H21 1.01, 1.03, 1.68; F9-H21 2.54, 1.87, 0.95


C=C=NCN1[C@H](Cl)O[C@@]1(F)Br → C=C=NC/N=C\Cl.O=C(F)Br (retro-[2+2] cycloaddition)

Reactant (Å):
C 3.3 0.1 1.2
C 2.1 0.5 0.9
N 1.0 1.0 0.6
C 0.3 0.5 -0.6
N -1.1 0.3 -0.2
C -1.6 -0.8 0.6
Cl -0.7 -2.2 0.7
O -2.7 -0.9 -0.3
C -2.1 0.0 -1.2
F -1.7 -0.6 -2.3
Br -3.2 1.5 -1.8
H 3.4 -0.7 1.9
H 4.2 0.6 0.9
H 0.3 1.2 -1.3
H 0.7 -0.5 -0.9
H -1.9 -0.5 1.6

Transition state (Å), 130 kJ/mol above it:
C 3.4 0.5 1.1
C 2.1 0.6 0.8
N 0.9 0.8 0.6
C 0.3 0.1 -0.5
N -1.1 -0.2 -0.3
C -1.6 -0.9 0.7
Cl -0.6 -2.1 1.5
O -3.0 -1.0 -0.7
C -2.2 -0.1 -1.2
F -1.7 -0.3 -2.4
Br -2.9 1.8 -1.2
H 3.8 -0.2 1.8
H 4.1 1.3 0.7
H 0.3 0.8 -1.4
H 0.9 -0.8 -0.8
H -2.4 -0.6 1.3

Product (Å), at -40 kJ/mol:
C 3.1 0.7 1.9
C 2.0 0.8 1.1
N 1.0 1.0 0.4
C 0.7 0.0 -0.7
N -0.6 -0.4 -0.5
C -0.9 -1.3 0.4
Cl 0.2 -2.1 1.5
O -3.7 -0.6 -1.0
C -3.1 0.2 -1.7
F -2.6 -0.2 -2.8
Br -3.0 2.0 -1.4
H 3.0 0.2 2.8
H 4.0 1.2 1.7
H 0.8 0.5 -1.6
H 1.4 -0.8 -0.6
H -1.9 -1.6 0.5

Changing bonds at start, saddle and product (Å; atoms numbered as listed): N5-C9 1.42, 1.45, 2.84; C6-O8 1.42, 1.99, 3.15